[1,2] shift of a group: 12 computed examples (electronic energies, gas phase; closed-shell steps only)

(barrier, reaction energy; eV)
CCC(C)(P)N=S>>CC/C(C)=[N+](\P)[S-]  1.11 ± 0.09  -0.64 ± 0.09
NC1OC=CNP1>>NC=[PH]1NC=CO1  2.16 ± 0.03  0.66 ± 0.02
F/C=N\OF>>[O-]/[N+](F)=C\F  1.21 ± 0.09  -1.08 ± 0.02
COP(OC)OC>>COP(C)(=O)OC  3.22 ± 0.09  -1.60 ± 0.02
COP(OC)OC[N+](=O)[O-]>>COP(OC)OCON=O  2.27 ± 0.03  -0.04 ± 0.03
NC(O)C[N+](=O)[O-]>>NC(O)CON=O  2.81 ± 0.02  0.07 ± 0.02
COCC(N)(O)C[N+](=O)[O-]>>COCC(N)(O)CON=O  2.88 ± 0.03  0.11 ± 0.03
C[C@@H]1OCCB[C@H]1N>>CC1OCC[BH-]1C=[NH2+]  0.65 ± 0.02  0.50 ± 0.02
COP(OC)OCc1ccco1>>COP(=O)(Cc1ccco1)OC  2.41 ± 0.04  -1.46 ± 0.04
N#C/N=C(/Cl)Br>>[C-]#[N+]/N=C(/Cl)Br  3.48 ± 0.02  1.80 ± 0.02
COP(OC)OCc1ccc([N+](=O)[O-])cc1>>COP(OC)OCc1ccc(ON=O)cc1  2.81 ± 0.05  0.07 ± 0.05
O=C=C(F)P>>O=C(F)C#[PH2]  1.82 ± 0.02  0.93 ± 0.02